Calculated reactions (gas phase, electronic energies; products apart)

CC([CH:3](Br)[S:2][CH3:1])=[S:4] → C/C(=[CH:3]\Br)[SH:4].[CH2:1]=[S:2] (fragmentation): broken C1–H5, S2–C3; formed S4–H5; barrier 40.0 ± 0.5 kcal/mol   ΔE = 29.7 ± 0.5 kcal/mol

CS[CH:1]([Br:2])[C:3](C)=[S:4] → CS[C@H:1]1[C@:3](C)([Br:2])[S:4]1 (rearrangement): broken C1–Br2; formed C1–S4, Br2–C3; barrier 44.9 ± 2.1 kcal/mol   ΔE = 1.3 ± 0.5 kcal/mol

CC([CH:2](Br)[S:1]C)=[S:3] → C/C(=[CH:2]\Br)[S:3][S:1]C ([1,3] shift of a group): broken S1–C2; formed S1–S3; barrier 54.3 ± 2.1 kcal/mol   ΔE = -3.9 ± 0.5 kcal/mol

CS[CH:1](Br)C(C)=[S:2] → CS/[C:1](Br)=C(/C)[SH:2] ([1,3] hydrogen shift): broken C1–H3; formed S2–H3; barrier 56.3 ± 0.5 kcal/mol   ΔE = 0.9 ± 0.5 kcal/mol

CSC(Br)C([CH3:1])=[S:2] → CSC(Br)C(=[CH2:1])[SH:2] ([1,3] hydrogen shift): broken C1–H3; formed S2–H3; barrier 61.5 ± 0.5 kcal/mol   ΔE = 4.3 ± 0.5 kcal/mol